Easiest reactions found, calculated (gas phase, electronic energies; reactants and products apart; closed-shell steps only; ±0.7 kcal/mol)

# C=C(S)C(N)=O.CNC(=S)N=O

| product | barrier (kcal/mol) | reaction energy (kcal/mol) |
|---|---|---|
| C=C(SN([O-])/C(S)=[NH+]/C)C(N)=O | 14 | -10 |
| C=C(S)C(=N)OC(S)(N=O)NC | 27 | 20 |
| CNC1=NOC(S)(C(N)=O)CS1 | 31 | -35 |


# C=COC/C=C/CCO

| product | barrier (kcal/mol) | reaction energy (kcal/mol) |
|---|---|---|
| C=CC(CC=O)CCO | 37 | -14 |
| C=C=O.C=CCCCO | 52 | 6 |
| C=C=CCCO.CC=O | 61 | 17 |
| C=COCCC1CCO1 | 73 | 8 |
| OCC[C@H]1C[C@@H]2OC[C@H]12 | 83 | 10 |


# CC(F)CC=N.CC1(F)NC1=N

| product | barrier (kcal/mol) | reaction energy (kcal/mol) |
|---|---|---|
| C[C@H](F)C/C=N/C(=N)N[C@H](C)F | 51 | -52 |


# C=COC(/C=C/Br)CC(=O)O

| product | barrier (kcal/mol) | reaction energy (kcal/mol) |
|---|---|---|
| O=CCC(Br)/C=C/CC(=O)O | 31 | -18 |
| O=C(O)CC1=CC(Br)CCO1 | 68 | -29 |


# C[C@]1(C=O)CCNN[C@@H]1N

| product | barrier (kcal/mol) | reaction energy (kcal/mol) |
|---|---|---|
| CC(C=N)(C=O)CCNN | 63 | 17 |
| CC1(C=O)C=NNCC1.N | 66 | 5 |
| CC(C=O)CCNNC=N | 68 | 8 |


# CC1=NC[C@H]2CO[C@]1(N)C2

| product | barrier (kcal/mol) | reaction energy (kcal/mol) |
|---|---|---|
| CC1=NCC(CO)CC1=N | 56 | 6 |
| CC1=C(N)CC(CO)C=N1 | 64 | 9 |
| C=CCO/C(N)=C(/C)N=C | 77 | 44 |
| CC1=NCC(C)COC1=N | 97 | 14 |


# CC/C(C)=C(/C)N(C)CC

| product | barrier (kcal/mol) | reaction energy (kcal/mol) |
|---|---|---|
| C=C.CCC(C)/C(C)=N/C | 52 | 14 |


# C=COC(C=C)c1cccs1

| product | barrier (kcal/mol) | reaction energy (kcal/mol) |
|---|---|---|
| O=CCC/C=C/c1cccs1 | 26 | -22 |
| C=C/C=C1\SC=CC1CC=O | 30 | -5 |
| C/C=C/c1cccs1.C=C=O | 44 | -2 |
| C=C=Cc1cccs1.CC=O | 50 | 13 |
| C=C/C=C1\CC=CS1.C=C=O | 53 | 18 |
| C=C/C=C1/CC=CS1.C=C=O | 54 | 17 |